Calculated relative energies of isomers, kcal/mol (electronic energies, gas phase; best shapes found; ±0.8 kcal/mol)

C=C/C(=C\C)CCC(=O)N=C < C=CC(C=C)CCC(=O)N=C < C=CC(C=C)(CC)C(=O)N=C < C=C/C1=C\CC/N=C(\O)CC1 < C=C[C@@]12CCO[C@]1(N=C)CC2 < C=C=C(C=C)CC/C(O)=N/C < C=CC1(C=C)CCC1(O)N=C
0.0, 7.1, 8.1, 10.6, 11.8, 18.4, 23.5

COC1C[SiH2]OC(F)=NN1 < CO/C(C[SiH3])=[NH+]/N=C(\[O-])F < COC1C[SiH2]N1/N=C(\O)F < COC(C[SiH3])/N=N/C(=O)F
0.0, 21.7, 21.8, 37.1